Loss of ethylene: 12 computed examples (electronic energies, gas phase; products apart; closed-shell steps only; machine-learned potential, ±0.6 kcal/mol)

(reaction energy; kcal/mol)
- C#C/C=C(\NC)OCC → C#C/C=C(/O)NC.C=C: 19
- CCO[SiH2]C(C)F → C=C.CC(F)[SiH2]O: 15
- C#C[SiH](S)OCC → C#C[SiH](O)S.C=C: 16
- C#C/C=C(\NC)OCC → C#CCC(=O)NC.C=C: -1
- CCNC#CN(C)CC → C=C.CCN(C)C=C=N: 11
- C#CN(CC)/N=C(\Cl)N=O → C=C.C=C=N/N=C(\Cl)N=O: 11
- CCC(N)(N=O)C(C)(C)OC → C=C.COC(C)(C)/C(N)=N\O: 7
- C=NN(CC)CCl → C=C.C=NNCCl: 22
- C=NN(CC)CCl → C/N=N/CCl.C=C: 26
- CC#CC(=S)OCC → C=C.CC#CC(=O)S: 17
- CCO/C(=C(/C)F)C(F)F → C=C.CC(F)C(=O)C(F)F: 10
- CCSCP(C)C → C=C.CP(C)CS: 26